Calculated reaction energies (electronic energies, gas phase; reactants and products apart; closed-shell steps only; machine-learned potential)

**C#C/C=C(\N)F.S[C@@H]1C[C@]12NS2**
  C=C=C[C@](N)(F)[C@@H]1[C@@H](S)[C@@]12NS2   energy change -100 ± 4 kJ/mol  (addition)

**C/C=C\NC(C)N**
  CC=N.CCC=N   energy change 60 ± 2 kJ/mol
  C/C=C\N=C\C.N   energy change 44 ± 2 kJ/mol  (loss of ammonia)
  C/C=C\N=C/C.N   energy change 58 ± 2 kJ/mol  (loss of ammonia)
  C/C=C\N.CC=N   energy change 68 ± 2 kJ/mol

**O=C1S[C@@H]1S[C@]1(F)N=C1F**
  FC1=NC1(F)SC=S.[C-]#[O+]   energy change -18 ± 3 kJ/mol  (retro-[2+1] cycloaddition)
  O=C(C=S)SC1(F)N=C1F   energy change -32 ± 3 kJ/mol
  O=C(C=S)/N=C(/F)C(F)=S   energy change -155 ± 3 kJ/mol
  O=C=C(S)SC1(F)N=C1F   energy change -12 ± 3 kJ/mol
  O=CC(=S)SC1(F)N=C1F   energy change -28 ± 3 kJ/mol

**C=C=C1[C@@H](C)N=CO[C@@]1(F)Cl**
  C=C1/C(=C(/F)Cl)C(C)N1C=O   energy change -15 ± 3 kJ/mol  ([3,3] sigmatropic shift)
  C=C/N=C\OC(F)(Cl)C#CC   energy change 104 ± 3 kJ/mol
  C/C=N/C=O.C=C=C=C(F)Cl   energy change 192 ± 3 kJ/mol  (retro-[4+2] cycloaddition)
  C=C1[C@@H]2[C@](F)(Cl)OC=N[C@]12C   energy change 11 ± 3 kJ/mol
  C=C1OC=NC(C)/C1=C(/F)Cl   energy change -36 ± 3 kJ/mol  ([1,3] shift of a group)
  C=C=C1[C@@H](C)N[C]O[C@@]1(F)Cl   energy change 131 ± 3 kJ/mol  ([1,2] hydrogen shift)

**CC1C(=N)NNC1=C=C=O**
  CC1C(=N)NN=C1C=C=O   energy change -83 ± 3 kJ/mol  ([1,3] hydrogen shift)
  C[C@@H]1C(=N)N=[NH+][C@H]1C#C[O-]   energy change 164 ± 9 kJ/mol  (hydrogen shift)
  C[C@@H]1C(=N)N=[NH+][C@@H]1C#C[O-]   energy change 161 ± 9 kJ/mol  (hydrogen shift)
  CCC(=C=C=O)NNC#N   energy change 55 ± 3 kJ/mol

**C[C@@H](O)[C@@]1(C)OCNC1=O**
  CC1=C(O)NCO1.CC=O   energy change 190 ± 3 kJ/mol  (loss of acetaldehyde)
  C[C@H]1O[C@]2(O)NCO[C@]12C   energy change 93 ± 3 kJ/mol
  C[C@@H](O)[C@@]1(C)OCN=C1O   energy change 40 ± 3 kJ/mol  ([1,3] hydrogen shift)
  C=NC(=O)[C@](C)(O)[C@@H](C)O   energy change 75 ± 3 kJ/mol
  C=CC1(C)OCNC1=O.O   energy change 74 ± 3 kJ/mol  (loss of water)
  C[C@@H](O)[C@](C)(C=O)OC=N   energy change 92 ± 3 kJ/mol
  C.CC1(C=O)OCNC1=O   energy change 72 ± 3 kJ/mol  (loss of methane)
  CC1OCNC1=O.CC=O   energy change 80 ± 3 kJ/mol  (loss of acetaldehyde)
  C[C@@H]1C(=O)NCO[C@]1(C)O   energy change -26 ± 3 kJ/mol